Calculated reaction path (gas phase, electronic energies; from a machine-learned potential, ±0.06 eV)

CC1(N=O)CCO1 → CC1=[N+]([O-])OCC1 ([1,2] shift of a group)

14
reactant, positions in Å
C -1.281 -0.850 -0.663
C -0.385 0.070 0.110
N -0.928 0.469 1.461
O -1.823 -0.232 1.857
C 1.104 -0.256 0.310
C 1.333 1.153 -0.247
O -0.074 1.282 -0.569
H -0.832 -1.043 -1.633
H -1.417 -1.789 -0.131
H -2.257 -0.391 -0.806
H 1.445 -1.062 -0.333
H 1.413 -0.433 1.336
H 1.634 1.890 0.495
H 1.951 1.236 -1.138

14
transition state, 2.05 eV above the reactant
C -1.199 -1.396 -0.243
C -0.392 -0.220 0.144
N -0.938 0.708 0.979
O -2.158 0.785 1.096
C 1.093 -0.131 -0.031
C 1.258 1.376 -0.114
O -0.017 1.727 -0.618
H -0.805 -1.848 -1.149
H -1.170 -2.144 0.553
H -2.237 -1.086 -0.363
H 1.337 -0.581 -0.993
H 1.643 -0.668 0.747
H 1.439 1.836 0.860
H 2.027 1.688 -0.821

14
product, -0.06 eV relative to the reactant
C -1.155 -1.564 0.054
C -0.387 -0.298 0.013
N -0.998 0.854 0.065
O -2.177 1.171 0.174
C 1.068 -0.107 -0.236
C 1.223 1.369 0.121
O -0.066 1.949 -0.091
H -0.921 -2.173 -0.819
H -0.908 -2.149 0.941
H -2.220 -1.345 0.061
H 1.312 -0.311 -1.282
H 1.691 -0.745 0.388
H 1.497 1.490 1.170
H 1.924 1.905 -0.512

Changing bonds at start, saddle and product (Å; atoms numbered as listed): C2–O7 1.42, 2.12, 2.27; N3–O7 2.35, 2.11, 1.45